Calculated relative energies of isomers, kcal/mol (electronic energies, gas phase; best shapes found; from a machine-learned potential)

CCC(C)(C=N)CO  0.0
CC[C@]1(O)CC[C@@H]1N  5.5 ± 0.6
C=C(CC)C(N)CO  6.7 ± 0.6
CC[C@]1(CO)C[C@@H]1N  13.6 ± 0.6
CCC1(CCN)CO1  17.1 ± 0.6
CCC(C[O-])CC=[NH2+]  68.7 ± 0.6
CC[C@]1(CO)[CH-][C@@H]1[NH3+]  83.9 ± 0.6

CNC(C)C(=O)O  0.0
C/N=C(\C)C(O)O  18.4 ± 0.5
CNC(C)=C(O)O  22.3 ± 0.5
CN[C@]1(C)O[C@@H]1O  33.6 ± 0.5

CC1OC(=O)C(CF)=C1S  0.0
C[C@H]1OC(=O)[C@H](CF)C1=S  4.5 ± 0.7
C=CC(=S)C(CF)C(=O)O  15.3 ± 0.7
C/C=C1\SOC(=O)C1CF  20.2 ± 0.7
CC(=O)C(=S)C(C=O)CF  25.7 ± 0.7
CC(O)C(=S)C(=C=O)CF  27.4 ± 0.7
C[C@H]1O[C@@]2(O)[C@@H](C1=S)[C@H]2F  42.8 ± 0.7

CC1=C(C(N)=S)OCCS1  0.0
C=CSC(C)C(=O)C(N)=S  3.3 ± 0.7
NC1=C2OCCSC2CS1  5.6 ± 0.7
C=COC(C(C)=S)C(N)=S  19.2 ± 0.7
C=C1SCCO/C1=C(\N)S  22.7 ± 0.7

C/C(=C\BS)C(P)=S  0.0
C/C(=C(\P)S)C1BS1  13.4 ± 0.6
CC1(C(P)=S)[BH-]2[SH+]C21  40.2 ± 0.6
CC1(C(=P)S)[BH-]2[SH+]C21  43.0 ± 0.6

CCN/C=N/C  0.0
C/N=C/CCN  6.2 ± 0.4
CNC1CCN1  17.5 ± 0.4

CN(C=O)C/C=C/P  0.0
CN1C[C@H]2O[C@@H]1[C@@H]2P  30.6 ± 0.6
C[N+]1=C[C@H](P)[C@H]([O-])C1  42.9 ± 0.6

C[C@H]1C[C@H](Cl)CS1  0.0
CSC(C)/C=C\Cl  19.7 ± 0.5
C/C=C\C(Cl)SC  21.8 ± 0.5

CCc1ccsc1  0.0
C#C/C(=C/S)CC  49.4 ± 0.5
C#CC(C=S)CC  53.7 ± 0.5
CCC1=C=CSC1  72.2 ± 0.5
CCC1C=C=CS1  75.7 ± 2.1

CC1=CC(=N)SC1  0.0
C=C1CSC(=N)C1  8.7 ± 0.5
C/C(=C\C#N)CS  9.0 ± 0.5
CC1(C=C=N)CS1  34.1 ± 0.5
C=C(C=C=N)CS  35.4 ± 0.5
N=C1C=C(CS)C1  35.5 ± 0.5
SCC1=C[C]NC1  48.2 ± 0.5
C=C(CS)C1C=N1  56.0 ± 0.5